Calculated reaction path (gas phase, no zero-point energy; from a machine-learned potential, ±0.6 kcal/mol)

C=CC(C)N1COC1=S → C=CC(C)N=C.O=C=S (retro-[2+2] cycloaddition)

Reactant (Å):
C -0.303 2.301 1.476
C -0.667 1.302 0.678
C 0.089 0.013 0.553
C -0.742 -1.189 0.988
N 0.562 -0.145 -0.813
C -0.127 -0.341 -2.075
O 1.045 -1.053 -2.539
C 1.575 -0.929 -1.271
S 2.921 -1.554 -0.632
H 0.592 2.239 2.080
H -0.889 3.206 1.545
H -1.573 1.388 0.085
H 0.998 0.064 1.154
H -1.007 -1.099 2.039
H -1.667 -1.251 0.411
H -0.174 -2.107 0.845
H -0.996 -0.996 -2.037
H -0.311 0.564 -2.649

Transition state (Å), 32.5 kcal/mol above it:
C -0.295 2.184 1.570
C -0.721 1.219 0.760
C 0.050 -0.042 0.507
C -0.737 -1.293 0.881
N 0.491 -0.114 -0.885
C -0.263 -0.049 -1.993
O 1.211 -1.320 -2.495
C 1.589 -0.896 -1.337
S 2.955 -1.198 -0.487
H 0.658 2.108 2.077
H -0.886 3.071 1.748
H -1.684 1.311 0.268
H 0.991 -0.021 1.064
H -0.993 -1.265 1.939
H -1.664 -1.354 0.310
H -0.143 -2.183 0.683
H -1.339 -0.184 -1.903
H 0.107 0.445 -2.876

Product (Å), at -16.2 kcal/mol:
C -0.850 2.199 1.378
C -1.147 1.056 0.762
C -0.157 -0.034 0.486
C -0.600 -1.347 1.119
N 0.112 -0.304 -0.933
C -0.304 0.508 -1.814
O 2.286 -1.335 -2.908
C 2.660 -1.577 -1.842
S 3.212 -1.917 -0.420
H 0.161 2.412 1.701
H -1.603 2.947 1.581
H -2.170 0.868 0.446
H 0.808 0.250 0.914
H -0.731 -1.229 2.194
H -1.548 -1.670 0.688
H 0.143 -2.119 0.929
H -0.861 1.419 -1.591
H -0.082 0.290 -2.854

Changing bonds at start, saddle and product (Å; atoms numbered as listed): N5-C8 1.36, 1.42, 2.99; C6-O7 1.45, 2.01, 3.36


C=CC(C#N)OC(C)C → C/C=C\C#N.CC(C)=O (loss of acetone)

Reactant (Å):
C 1.138 -1.910 1.664
C 0.957 -1.743 0.356
C -0.361 -1.465 -0.316
C -1.472 -1.406 0.662
N -2.329 -1.333 1.434
O -0.322 -0.310 -1.121
C -0.163 0.933 -0.408
C -1.431 1.743 -0.578
C 1.055 1.633 -0.969
H 2.121 -2.112 2.062
H 0.313 -1.857 2.362
H 1.789 -1.797 -0.335
H -0.588 -2.278 -1.007
H -0.003 0.716 0.651
H -1.606 1.932 -1.637
H -2.289 1.211 -0.173
H -1.342 2.700 -0.064
H 1.950 1.033 -0.818
H 1.195 2.599 -0.484
H 0.925 1.799 -2.038

Transition state (Å), 43.9 kcal/mol above it:
C 0.759 -0.878 1.361
C 0.779 -1.835 0.347
C -0.371 -1.936 -0.434
C -1.663 -1.838 0.198
N -2.689 -1.772 0.729
O -0.364 -0.265 -1.296
C -0.046 0.755 -0.532
C -1.205 1.558 0.034
C 1.144 1.553 -1.037
H 1.677 -0.617 1.872
H -0.147 -0.753 1.944
H 1.716 -2.127 -0.104
H -0.360 -2.529 -1.335
H 0.483 0.236 0.527
H -1.658 2.148 -0.765
H -1.966 0.896 0.440
H -0.867 2.240 0.813
H 1.979 0.884 -1.240
H 1.452 2.305 -0.311
H 0.877 2.056 -1.967

Product (Å), at -11.2 kcal/mol:
C 1.292 -1.042 1.242
C 0.994 -2.315 0.530
C -0.228 -2.787 0.259
C -1.416 -2.090 0.640
N -2.382 -1.531 0.954
O -0.020 0.169 -1.483
C -0.297 1.278 -1.076
C -1.638 1.597 -0.472
C 0.699 2.409 -1.140
H 1.908 -1.233 2.121
H 0.379 -0.537 1.555
H 1.838 -2.906 0.196
H -0.367 -3.716 -0.273
H 1.851 -0.377 0.585
H -2.120 2.389 -1.047
H -2.265 0.712 -0.446
H -1.502 1.977 0.541
H 1.612 2.076 -1.623
H 0.920 2.761 -0.132
H 0.274 3.252 -1.686

Changing bonds at start, saddle and product (Å; atoms numbered as listed): C3-O6 1.41, 1.88, 3.44; C7-H14 1.09, 1.29, 3.18; C1-H14 3.04, 1.42, 1.09


C/C(Cl)=C\P → CC1(Cl)CP1

Reactant (Å):
C -0.663 -1.500 -0.265
C 0.387 -0.485 -0.566
Cl 1.573 -1.054 -1.712
C 0.516 0.752 -0.080
P -0.666 1.445 1.119
H -1.172 -1.790 -1.184
H -0.202 -2.394 0.152
H -1.389 -1.107 0.441
H 1.353 1.347 -0.419
H -0.865 2.684 0.468
H 0.292 1.985 2.006

Transition state (Å), 49.2 kcal/mol above it:
C -0.006 -1.227 0.571
C 0.558 -0.295 -0.432
Cl 2.063 -0.695 -1.161
C -0.002 0.983 -0.704
P -1.682 1.615 -0.269
H -1.034 -1.484 0.293
H 0.585 -2.133 0.650
H -0.062 -0.754 1.558
H 0.426 1.499 -1.557
H 0.197 1.661 0.204
H -1.879 0.714 0.805

Product (Å), at 0.0 kcal/mol:
C -0.566 -1.370 -0.052
C 0.143 -0.088 0.292
Cl 1.619 -0.362 1.219
C 0.207 0.985 -0.735
P -0.915 1.383 0.707
H -1.482 -1.146 -0.599
H 0.071 -1.998 -0.676
H -0.829 -1.919 0.849
H -0.290 0.786 -1.675
H 1.119 1.556 -0.809
H 0.087 2.055 1.438

Changing bonds at start, saddle and product (Å; atoms numbered as listed): P5-H10 1.41, 1.94, 2.54; C2-P5 2.77, 2.95, 1.86; C4-H10 2.44, 1.15, 1.08